[3,3] sigmatropic shift, calculated (gas phase, electronic energies; closed-shell steps only)

(reaction energy; kcal/mol)
C=NOC(=O)C(=O)Br>>O=C=C(Br)OCN=O  57.2 ± 0.6
O=C1C(=S)[C@H]2CC=N[C@@H]12>>O=C=C1S[C@@H]2C[C@H]1C=N2  -4.0 ± 0.6
C=C=NC(O)(Cl)C#CC>>CC(=C=C(O)Cl)CC#N  -27.4 ± 0.6
O=C=NC=C=CO>>C#CC(O)OC#N  25.1 ± 0.5
C=CC(C)(CC)CC=O>>C=COC/C=C(\C)CC  14.3 ± 0.4
C/C=C(\C)OON=C=O>>CC(=O)C(C)C(=O)N=O  -59.2 ± 2.1
C=CC(C)(CC)CC=O>>C=COC/C=C(/C)CC  14.2 ± 0.4
C=C(C)[C@]1(C)CC(=S)[C@@H]1C>>C/C=C1/CC(C)=C(C)CS1  -19.4 ± 0.7
C=NC(SC)N(C)C=O>>C/N=C\OC/N=C/SC  10.7 ± 0.6
C[C@H]1C=C(CN)S[C@H](C#N)[SiH2]1>>C[C@@H]1[SiH2]C=C=N[C@@H]1C(=S)CN  40.3 ± 0.8
C=N/C(=C\O)COC(=O)N=S>>C=NC(=C)C(O)OC(=O)N=S  1.6 ± 2.1
O=C1C(=S)[C@H]2CC=N[C@@H]12>>O=C1C=NC2CC=C1S2  21.0 ± 0.7